Lowest calculated barriers found (gas phase, no zero-point energy; products apart; closed-shell steps only; machine-learned potential)

From CO/C(F)=C/CCCl

| product | barrier (kcal/mol) | reaction energy (kcal/mol) | kind |
|---|---|---|---|
| CC(CCCl)C(=O)F | 56.4 ± 2.1 | -33.5 ± 0.6 | [1,3] shift of a group |
| C=C/C=C(\F)OC.Cl | 61.3 ± 0.6 | 17.7 ± 0.6 | loss of hydrogen chloride |
| CO.FC#CCCCl | 88.5 ± 0.6 | 54.0 ± 0.6 | loss of methanol |


From O=CCC1CCO1

| product | barrier (kcal/mol) | reaction energy (kcal/mol) | kind |
|---|---|---|---|
| O=C/C=C\CCO | 52.6 ± 0.3 | -10.4 ± 0.3 |  |
| O=C/C=C/CCO | 53.5 ± 0.3 | -11.8 ± 0.3 |  |
| C1=COC1.C=CO | 61.1 ± 0.3 | 38.9 ± 0.3 |  |
| C=CCC=O.C=O | 63.3 ± 0.3 | 12.6 ± 0.3 | retro-[2+2] cycloaddition |
| O/C=C\C1CCO1 | 69.3 ± 0.3 | 8.8 ± 0.3 | [1,3] hydrogen shift |
| C=COCCC=O | 72.4 ± 0.3 | -3.4 ± 0.3 |  |
| O=CC/C=C/CO | 89.0 ± 0.3 | -7.7 ± 0.3 |  |